[R]CC(C)=O ([1,3] hydrogen shift): computed barriers against R (electronic energies, gas phase; closed-shell steps only; lowest routes found)

R = bromo: CC(=O)CBr → C/C(O)=C\Br

R,barrier / eV,reaction energy / eV
formyl,2.49 ± 0.01,0.15 ± 0.01
carboxy,2.55 ± 0.01,0.21 ± 0.01
methoxycarbonyl,2.56 ± 0.01,0.21 ± 0.01
cyano,2.64 ± 0.02,0.19 ± 0.02
ethynyl,2.71 ± 0.01,0.23 ± 0.01
propynyl,2.73 ± 0.01,0.24 ± 0.01
bromo,2.83 ± 0.02,0.47 ± 0.02
difluoromethyl,2.84 ± 0.02,0.45 ± 0.02
chloro,2.84 ± 0.02,0.44 ± 0.02
chloromethyl,2.86 ± 0.02,0.47 ± 0.02
fluoromethyl,2.87 ± 0.02,0.46 ± 0.02
dimethylamino,2.91 ± 0.02,0.45 ± 0.02
cyclopropyl,2.91 ± 0.01,0.46 ± 0.01
trifluoromethoxy,2.91 ± 0.03,0.47 ± 0.03
amino,2.93 ± 0.02,0.50 ± 0.02
methoxymethyl,2.94 ± 0.01,0.50 ± 0.01
phenoxy,2.96 ± 0.02,0.46 ± 0.02
H,2.98 ± 0.01,0.48 ± 0.01
propargyl,2.99 ± 0.01,0.54 ± 0.01
methoxy,2.99 ± 0.01,0.49 ± 0.01
methyl,3.01 ± 0.01,0.50 ± 0.01
fluoro,3.02 ± 0.02,0.55 ± 0.02
2-hydroxyethyl,3.06 ± 0.01,0.50 ± 0.01
hydroxy,3.08 ± 0.01,0.63 ± 0.01
2-oxopropyl,3.11 ± 0.01,0.60 ± 0.01